Computed reactions and barriers (gas phase, electronic energies; products apart; closed-shell steps only)

reactant: N#CC[N:1](N=[O:3])[CH3:2]
product: N#CC/[N:1]=N/[O:3][CH3:2]
bonds: broken N1–C2; formed C2–O3
barrier: 55.5 ± 0.5 kcal/mol
reaction energy: 6.1 ± 0.5 kcal/mol

reactant: C[N:2]([CH2:1][C:4]#N)[N:3]=O
product: C[N:2]=[CH2:1].N#[C:4][N:3]=O
bonds: broken C1–C4, N2–N3; formed N3–C4
barrier: 67.4 ± 0.5 kcal/mol
reaction energy: 47.4 ± 0.5 kcal/mol

reactant: C[N:1](C[C:3]#[N:4])[N:2]=O
product: C[N:1]1C/[C:3]1=[N:4]/[N:2]=O
bonds: broken N1–N2; formed N1–C3, N2–N4
barrier: 73.6 ± 2.1 kcal/mol
reaction energy: 45.5 ± 0.5 kcal/mol

reactant: O=N[N:2]([CH2:1]C#[N:4])[CH3:3]
product: C(=[CH2:1])=[NH:4].O=N[N:2]=[CH2:3]
bonds: broken C1–N2, C3–H5; formed N4–H5
barrier: 76.9 ± 0.5 kcal/mol
reaction energy: 51.7 ± 0.5 kcal/mol

reactant: C[N:2](N=[O:3])[CH2:1]C#[N:4]
product: C/[N:2]=N/[O:3][N:4]=C=[CH2:1]
bonds: broken C1–N2; formed O3–N4
barrier: 81.7 ± 0.6 kcal/mol
reaction energy: 60.2 ± 0.5 kcal/mol

reactant: CC([PH2:1])[C:2](S)=[C:3]=S
product: C[C@@H]1[PH:1][C@:2]1(S)[CH:3]=S
bonds: broken P1–H4; formed P1–C2, C3–H4
barrier: 26.6 ± 2.1 kcal/mol
reaction energy: -5.1 ± 0.5 kcal/mol

reactant: CC([PH2:1])[C:2](S)=[C:3]=S
product: C[C@@H]1[PH:1][C@@:2]1(S)[CH:3]=S
bonds: broken P1–H4; formed P1–C2, C3–H4
barrier: 29.0 ± 2.1 kcal/mol
reaction energy: -7.5 ± 0.5 kcal/mol

reactant: CC(P)[C:1]([SH:2])=[C:3]=S
product: C[C@H](P)[C@H:1]1[S:2][C:3]1=S
bonds: broken S2–H4; formed C1–H4, S2–C3
barrier: 43.9 ± 0.5 kcal/mol
reaction energy: -5.8 ± 0.5 kcal/mol

reactant: C[CH:1]([PH2:2])[C:3](S)=C=[S:4]
product: C[CH:1]=[PH:2].S[C:3]#C[SH:4]
bonds: broken C1–C3, P2–H5; formed S4–H5
barrier: 48.4 ± 0.5 kcal/mol
reaction energy: 40.1 ± 0.5 kcal/mol

reactant: CC(P)C([SH:1])=[C:2]=S
product: CC(P)C(=[S:1])[CH:2]=S
bonds: broken S1–H3; formed C2–H3
barrier: 49.0 ± 2.1 kcal/mol
reaction energy: -6.8 ± 0.5 kcal/mol

reactant: P[CH:2]([CH3:1])[C:3](S)=C=[S:4]
product: P[CH:2]=[CH2:1].S[C:3]#C[SH:4]
bonds: broken C1–H5, C2–C3; formed S4–H5
barrier: 55.3 ± 0.5 kcal/mol
reaction energy: 42.8 ± 0.5 kcal/mol

reactant: C#CC(=[CH2:1])[O:2][N:3](C)C=[S:4]
product: C#CC([CH2:1][S:4]/C=[N:3]/C)=[O:2]
bonds: broken O2–N3; formed C1–S4
barrier: 24.4 ± 0.7 kcal/mol
reaction energy: -40.8 ± 0.6 kcal/mol

reactant: C#CC(=[CH2:1])[O:2][N:3](C=S)[CH3:4]
product: C#CC([CH3:1])=[O:2].S=C[N:3]=[CH2:4]
bonds: broken O2–N3, C4–H5; formed C1–H5
barrier: 31.9 ± 0.7 kcal/mol
reaction energy: -19.9 ± 0.6 kcal/mol

reactant: C#CC(=[CH2:1])[O:2][N:3](C)[CH:4]=S
product: C#CC([CH3:1])=[O:2].C[N:3]=[C:4]=S
bonds: broken O2–N3, C4–H5; formed C1–H5
barrier: 33.2 ± 0.6 kcal/mol
reaction energy: -41.1 ± 0.6 kcal/mol

reactant: C/C(=C(\C)[CH2:3]CCO)[CH2:1][NH2:2]
product: CC(/C(C)=[CH:3]/CCO)=[CH2:1].[NH3:2]
bonds: broken C1–N2, C3–H4; formed N2–H4
barrier: 59.5 ± 0.7 kcal/mol
reaction energy: 8.0 ± 0.7 kcal/mol

reactant: C/[C:1](CN)=[C:2](\C)CCC[OH:3]
product: C[C@@:1]1(CN)[C@H:2](C)CCC[O:3]1
bonds: broken O3–H4; formed C1–O3, C2–H4
barrier: 70.9 ± 0.7 kcal/mol
reaction energy: -15.3 ± 0.7 kcal/mol

reactant: C/C(CCCO)=[C:1](\C)[CH2:2][NH2:3]
product: C/C(CCCO)=[CH:1]\C.[CH2:2]=[NH:3]
bonds: broken C1–C2, N3–H4; formed C1–H4
barrier: 102.1 ± 0.7 kcal/mol
reaction energy: 19.2 ± 0.7 kcal/mol

reactant: F[C:4]#C[CH:3](S)[CH2:2][OH:1]
product: F[CH:4]=C=[CH:3]S.[O:1]=[CH2:2]
bonds: broken O1–H5, C2–C3; formed C4–H5
barrier: 43.6 ± 0.5 kcal/mol
reaction energy: 5.6 ± 0.5 kcal/mol

reactant: OC[CH:1](C#[C:3]F)[SH:2]
product: OC[CH:1]=C=[C:3](F)[SH:2]
bonds: broken C1–S2; formed S2–C3
barrier: 46.0 ± 0.5 kcal/mol
reaction energy: -12.4 ± 0.5 kcal/mol

reactant: OCC([SH:1])[C:2]#[C:3]F
product: OCC1[S:1]/[C:2]1=[CH:3]/F
bonds: broken S1–H4; formed S1–C2, C3–H4
barrier: 55.7 ± 2.1 kcal/mol
reaction energy: -23.8 ± 0.5 kcal/mol

reactant: FC#C[CH:3](S)[CH2:2][OH:1]
product: FC#C[C:3](S)=[CH2:2].[OH2:1]
bonds: broken O1–C2, C3–H4; formed O1–H4
barrier: 66.2 ± 0.5 kcal/mol
reaction energy: 9.7 ± 0.5 kcal/mol

reactant: O[CH2:1][CH:2](C#CF)[SH:3]
product: FC#C[CH:2]=[S:3].O[CH3:1]
bonds: broken C1–C2, S3–H4; formed C1–H4
barrier: 76.1 ± 2.1 kcal/mol
reaction energy: 25.1 ± 0.5 kcal/mol

reactant: FC#C[CH:3](S)[CH2:2][OH:1]
product: FC#C[CH2:3]S.[O:1]=[CH2:2]
bonds: broken O1–H4, C2–C3; formed C3–H4
barrier: 92.8 ± 0.5 kcal/mol
reaction energy: 20.8 ± 0.5 kcal/mol

reactant: CC(=[CH2:1])[C:2](C)(N)[S:3][CH3:4]
product: CC([CH3:1])=[C:2](C)N.[S:3]=[CH2:4]
bonds: broken C2–S3, C4–H5; formed C1–H5
barrier: 36.6 ± 0.6 kcal/mol
reaction energy: 24.5 ± 0.6 kcal/mol

reactant: C=C(C)[C:1](C)([NH2:2])[S:3]C
product: C=C(C)[C:1](C)=[NH:2].C[SH:3]
bonds: broken C1–S3, N2–H4; formed S3–H4
barrier: 43.2 ± 0.6 kcal/mol
reaction energy: 14.2 ± 0.6 kcal/mol

reactant: C=C(C)[C:1](N)([CH3:2])[S:3]C
product: C=C(C)[C:1](N)=[CH2:2].C[SH:3]
bonds: broken C1–S3, C2–H4; formed S3–H4
barrier: 48.2 ± 0.6 kcal/mol
reaction energy: 18.4 ± 0.6 kcal/mol

reactant: C=C(C)[C:1](SC)([CH3:2])[NH2:3]
product: C=C(C)[C:1](SC)=[CH2:2].[NH3:3]
bonds: broken C1–N3, C2–H4; formed N3–H4
barrier: 74.3 ± 0.6 kcal/mol
reaction energy: 14.2 ± 0.6 kcal/mol

reactant: C=C(C)[C:1](N)([CH3:2])[S:3]C
product: C=C(C)[CH:1](N)[CH2:2][S:3]C
bonds: broken C1–S3, C2–H4; formed C1–H4, C2–S3
barrier: 81.2 ± 0.6 kcal/mol
reaction energy: 3.4 ± 0.6 kcal/mol

reactant: CC(N)(S[CH3:3])[C:2](C)=[CH2:1]
product: CC1(N)S[CH2:3][C:2]1(C)[CH3:1]
bonds: broken C3–H4; formed C1–H4, C2–C3
barrier: 90.7 ± 0.6 kcal/mol
reaction energy: -8.2 ± 0.6 kcal/mol